Isomers, calculated energies in kcal/mol (electronic energies, gas phase; best shapes found; ±0.6 kcal/mol)

CCC(C)(SC)C(N)=O < CSC(C)CCC(N)=O < CCC(C)(SC)C(=N)O < CS[C@]1(C)CC[C@@]1(N)O
0.0, 2.3, 14.6, 27.1